Computed reactions, easiest found (electronic energies, gas phase; reactants and products apart; closed-shell steps only; from a machine-learned potential, ±0.8 kcal/mol)

**C[C@@]12OC(Cl)=N[C@@H](F)[C@@H]1O2**

| product | barrier (kcal/mol) | reaction energy (kcal/mol) | kind |
|---|---|---|---|
| C[C@@H]1OC(Cl)=N[C@@H](F)C1=O | 57 | -12 |  |
| CC12OC1=CN=C(Cl)O2.F | 71 | 53 | loss of hydrogen fluoride |


**CPC1=C(N)S1.O=CCC1CC1**

| product | barrier (kcal/mol) | reaction energy (kcal/mol) | kind |
|---|---|---|---|
| C/P=C1\SC1=N.OCCC1CC1 | 28 | -9 |  |
| CPC1=C(NC(O)CC2CC2)S1 | 40 | -11 | addition |


**CC(=O)C(=O)F.SN1CC1CCl**

| product | barrier (kcal/mol) | reaction energy (kcal/mol) | kind |
|---|---|---|---|
| C[C@@](O)(SN1C[C@@H]1CCl)C(=O)F | 33 | -20 | addition |
| CC(=O)C(=O)SN1CC1CCl.F | 36 | -10 |  |


**CC1=N[C@@H](CN)O[C@H]1C**

| product | barrier (kcal/mol) | reaction energy (kcal/mol) | kind |
|---|---|---|---|
| C=N.C[C@@H]1N=CO[C@H]1C | 59 | 23 |  |